Lowest calculated barriers found (gas phase, no zero-point energy; products apart; closed-shell steps only; ±4 kJ/mol)

Start: CC(=O)ONCc1ccc(C)cc1
  CC(=O)O.Cc1ccc(C=N)cc1   barrier 181 kJ/mol   ΔE = -110 kJ/mol  (loss of acetic acid)
  CC(=O)ON1CC2=CC=C(C)CC21   barrier 455 kJ/mol   ΔE = +183 kJ/mol

Start: CC(=O)ONCc1ccc(C(F)(F)F)cc1
  CC(=O)O.N=Cc1ccc(C(F)(F)F)cc1   barrier 175 kJ/mol   ΔE = -110 kJ/mol  (loss of acetic acid)